Computed reactions and their energies (gas phase, no zero-point energy; products apart; closed-shell steps only; machine-learned potential, ±0.7 kcal/mol)

# C[C@H]1C=C(CS)N[C@H]1CO
* C.OCC1C=CC(CS)=N1, ΔE 8.1 kcal/mol  (loss of methane)
* C/C(=C/C(=N)CS)CCO, ΔE 4.4 kcal/mol